Computed reactions and their energies (gas phase, no zero-point energy; reactants and products apart; closed-shell steps only)

reactant: N=C1C=C([SiH3])CC1
product: N=C1CC[C@H]2[SiH2][C@@H]12
reaction energy: +12.8 ± 0.5 kcal/mol

reactant: N=C1C=C([SiH3])CC1
product: NC1=CC(=[SiH2])CC1
reaction energy: +20.9 ± 0.5 kcal/mol

reactant: N=C1C=C([SiH3])CC1
product: NC1=CCC([SiH3])=C1
reaction energy: +1.8 ± 0.5 kcal/mol

reactant: N=C1C=C([SiH3])CC1
product: NC1=CC([SiH3])=CC1
reaction energy: +2.8 ± 0.5 kcal/mol

reactant: N=C1C=C([SiH3])CC1
product: C/C=C(/[SiH3])C=C=N
reaction energy: +26.7 ± 0.5 kcal/mol

reactant: N=C1C=C([SiH3])CC1
product: CC/C([SiH3])=C\C#N
reaction energy: +2.9 ± 0.5 kcal/mol

reactant: N=C1C=C([SiH3])CC1
product: C=C([SiH3])CCC#N
reaction energy: +5.8 ± 0.5 kcal/mol


reactant: CC1(C)CSNCO1
product: C=NSCC(C)(C)O
reaction energy: +8.6 ± 0.6 kcal/mol

reactant: CC1(C)CSNCO1
product: CC1(C)C[NH+]([S-])CO1
reaction energy: +18.2 ± 0.6 kcal/mol

reactant: CC1(C)CSNCO1
product: C=C(C)CSNCO
reaction energy: +14.0 ± 0.6 kcal/mol

reactant: CC1(C)CSNCO1
product: CC(C)(CS)OC=N
reaction energy: -2.4 ± 0.6 kcal/mol

reactant: CC1(C)CSNCO1
product: CCC1(C)OCNS1
reaction energy: +2.2 ± 0.6 kcal/mol


reactant: C[C@]1(C#N)O[C@@H](O)CP1
product: CC(O)(C#N)PCC=O
reaction energy: +10.8 ± 0.6 kcal/mol

reactant: C[C@]1(C#N)O[C@@H](O)CP1
product: C/C(C#N)=P/CC(O)O
reaction energy: +5.7 ± 0.6 kcal/mol

reactant: C[C@]1(C#N)O[C@@H](O)CP1
product: CPC(C)(C#N)OC=O
reaction energy: +1.4 ± 0.6 kcal/mol


reactant: C=CN(N)[C@]12C[C@H]1O2
product: C=CN(N)C(=C)C=O
reaction energy: -57.0 ± 0.6 kcal/mol

reactant: C=CN(N)[C@]12C[C@H]1O2
product: C=CC(=O)N(N)C=C
reaction energy: -74.1 ± 0.6 kcal/mol

reactant: C=CN(N)[C@]12C[C@H]1O2
product: C=CN(N)[C]CC=O
reaction energy: -22.6 ± 0.6 kcal/mol


reactant: N=C1CCSS1.O=C=C=C=S
product: O=C1C#CSC2(CCSS2)N1
reaction energy: +21.0 ± 0.8 kcal/mol


reactant: CNC(S)(SC)C(=O)O
product: C[NH2+]C([S-])(SC)C(=O)O
reaction energy: +9.5 ± 0.6 kcal/mol

reactant: CNC(S)(SC)C(=O)O
product: CNC(=S)C(=O)O.CS
reaction energy: +2.1 ± 0.6 kcal/mol

reactant: CNC(S)(SC)C(=O)O
product: CNC1(SC)SC1(O)O
reaction energy: +17.2 ± 0.6 kcal/mol

reactant: CNC(S)(SC)C(=O)O
product: C=S.CNC(S)=C(O)O
reaction energy: +42.9 ± 0.6 kcal/mol


reactant: CCC1C(O)=C1OC
product: CC/C=C(/O)[C]OC
reaction energy: -3.7 ± 0.3 kcal/mol

reactant: CCC1C(O)=C1OC
product: CC/C=C(\[C]O)OC
reaction energy: -0.5 ± 0.3 kcal/mol

reactant: CCC1C(O)=C1OC
product: CC/C=C(/[C]O)OC
reaction energy: +5.7 ± 0.3 kcal/mol

reactant: CCC1C(O)=C1OC
product: CC/C=C(\C=O)OC
reaction energy: -47.2 ± 0.3 kcal/mol


reactant: C=C(C(F)=S)N(S)CBr
product: C/C(C(F)=S)=[N+](\[S-])CBr
reaction energy: +2.2 ± 0.6 kcal/mol

reactant: C=C(C(F)=S)N(S)CBr
product: FC1=C(N(S)CBr)CS1
reaction energy: +8.8 ± 0.6 kcal/mol

reactant: C=C(C(F)=S)N(S)CBr
product: C=C1N(CBr)SC1(F)S
reaction energy: +10.9 ± 0.6 kcal/mol

reactant: C=C(C(F)=S)N(S)CBr
product: C=C(C(F)[S-])[N+](=S)CBr
reaction energy: +33.6 ± 2.1 kcal/mol

reactant: C=C(C(F)=S)N(S)CBr
product: FCC(=C=S)N(S)CBr
reaction energy: +12.9 ± 0.6 kcal/mol